Calculated reactions (gas phase, no zero-point energy; relative to separate molecules; machine-learned potential)

From CP(C)C1=CCC1.Oc1ccccc1
1. CP(C)C1(C2C=CC=CC2=O)CCC1; activation energy 32.8 ± 1.0 kcal/mol  (addition)
2. CP(C)[C@]12CC[C@H]1[C@@]1(O)C=C[C@@H]2C=C1; activation energy 34.4 ± 1.0 kcal/mol  ([4+2] cycloaddition)

From C1=CCC1.Oc1ccccc1
1. O=C1C=CC=CC1C1CCC1; activation energy 32.2 ± 0.4 kcal/mol  (addition)
2. O[C@@]12C=C[C@@H](C=C1)[C@H]1CC[C@H]12; activation energy 32.5 ± 0.5 kcal/mol  ([4+2] cycloaddition)
3. OC1=C[C@H]2C=C[C@@H]1[C@H]1CC[C@@H]21; activation energy 33.3 ± 0.4 kcal/mol  ([4+2] cycloaddition)
4. OC1=CC[C@H]([C@H]2C=CC2)C=C1; activation energy 51.3 ± 0.5 kcal/mol  (addition)
5. OC1(C2C=CC2)C=CCC=C1; activation energy 73.7 ± 0.6 kcal/mol  (addition)

From C=P.OB(O)C1=CCC1
1. CPC1CC=C1B(O)O; activation energy 14.3 ± 0.6 kcal/mol  (addition)
2. CPC1(B(O)O)C=CC1; activation energy 18.9 ± 0.6 kcal/mol  (addition)
3. OB(O)C1=CCC1CP; activation energy 19.3 ± 0.6 kcal/mol  (addition)
4. CPOB(O)C1=CCC1; activation energy 30.4 ± 0.6 kcal/mol  (addition)